Easiest reactions found, calculated (electronic energies, gas phase; reactants and products apart; closed-shell steps only)

# C=CCCC(=O)SCC1CO1
→ C=CCCC(=O)SCCC=O: Ea = 60 ± 2 kcal/mol   ΔE -23 ± 1 kcal/mol
→ C=CCCC(=O)SCC(C)=O: Ea = 61 ± 2 kcal/mol   ΔE -28 ± 1 kcal/mol
→ C=CCCC(=O)S/C=C\CO: Ea = 63 ± 1 kcal/mol   ΔE -11 ± 1 kcal/mol
→ OC1(SCC2CO2)CC=CC1: Ea = 70 ± 1 kcal/mol   ΔE 1 ± 1 kcal/mol
→ C[C@H]1CC=C(SC[C@H]2CO2)O1: Ea = 73 ± 1 kcal/mol   ΔE 7 ± 1 kcal/mol

# C=C/N=C/N=O.NCCCCF
→ C=CN(CN=O)C(CF)CCN: Ea = 61 ± 2 kcal/mol   ΔE -13 ± 2 kcal/mol
→ NCCCC(F)CC/N=C/N=O: Ea = 81 ± 2 kcal/mol   ΔE -23 ± 2 kcal/mol

# COC(=O)CSC(=O)CCC(=O)O
→ COC(=O)CSC1(O)CCC(=O)O1: Ea = 50 ± 1 kcal/mol   ΔE 5 ± 1 kcal/mol
→ COC(=O)CS/C(O)=C\CC(=O)O: Ea = 72 ± 1 kcal/mol   ΔE 18 ± 1 kcal/mol
→ CO/C(O)=C\SC(=O)CCC(=O)O: Ea = 74 ± 1 kcal/mol   ΔE 28 ± 1 kcal/mol
→ COC(=O)CSC(=O)CC=C=O.O: Ea = 82 ± 1 kcal/mol   ΔE 41 ± 1 kcal/mol
→ COC1(CCC(=O)O)OC(=O)CS1: Ea = 97 ± 1 kcal/mol   ΔE 8 ± 1 kcal/mol
→ COC(=O)CSC(=O)CCO.[C-]#[O+]: Ea = 114 ± 1 kcal/mol   ΔE 30 ± 1 kcal/mol
→ COC(=O)C=S.O=CCCC(=O)O: Ea = 121 ± 1 kcal/mol   ΔE 39 ± 1 kcal/mol